Computed barriers for different R in [R]C1C(=O)NC(=O)C1S (electronic energies, gas phase; closed-shell steps only; lowest routes found; ±0.8 kcal/mol)

R = trimethylsilyl: C[Si](C)(C)[C@H]1C(=O)NC(=O)[C@@H]1S → C[Si](C)(C)CC(S)C(=O)N=C=O

barrier, reaction energy (kcal/mol)
trimethylsilyl: 105.8, +22.2
4-aminophenyl: 107.0, +17.4
cyanomethyl: 110.4, +16.8
H: 111.1, +17.3
methoxymethyl: 113.3, +17.5